Computed reactions and barriers (gas phase, no zero-point energy; products apart; machine-learned potential, ±0.5 kcal/mol)

CC(O)/[CH:2]=N/C=[CH2:1] → C[C@@H](O)[C@@H:2]1N=C[CH2:1]1 (ring closure (ring of 4)): formed C1–C2; Ea = 45.4 kcal/mol   energy change +7.3 kcal/mol

C=C/[N:1]=[CH:2]/C(C)[OH:3] → C=C[NH:1][C@@H:2]1[C@@H](C)[O:3]1 (rearrangement): broken O3–H4; formed N1–H4, C2–O3; Ea = 47.8 kcal/mol   energy change +14.6 kcal/mol

C=C/[N:1]=C/[CH:2](C)O → C=C[NH:1]/C=[C:2](\C)O ([1,3] hydrogen shift): broken C2–H3; formed N1–H3; Ea = 73.1 kcal/mol   energy change +4.8 kcal/mol

C=C/N=[CH:1]/[CH:2](C)[OH:3] → C=CN=[C:1]=[CH:2]C.[OH2:3] (loss of water): broken C1–H4, C2–O3; formed O3–H4; Ea = 82.3 kcal/mol   energy change +23.7 kcal/mol